Addition, calculated (gas phase, electronic energies; relative to separate molecules; closed-shell steps only; from a machine-learned potential, ±0.8 kcal/mol)

barrier, reaction energy in kcal/mol
C=C1NC1C=O.CC1OC=C1O → C=C1N[C@@H]1[C@H](O)[C@H]1O[C@H](C)C1=O: 7, -38
CC(O)(F)[SiH3].O=NC#CO → CC(O)(F)[SiH2]ON=C=CO: 12, -77
C=C(O)CN=O.CCC(=S)BS → CCC(S)(BS)C/C(O)=C/N=O: 16, -24
ClC1=CC12CS2.OC=C=C=CP → O=CC(=C=CP)[C@@]1(Cl)C[C@@]12CS2: 16, -68
C=C1NS1.C=CC1=NNO1 → CC(CC1=NS1)C1=NNO1: 24, -33
CC(=S)/N=C/Cl.NNC1=NC1 → C[C@@](S)(/N=C/Cl)[C@@]1(NN)C=N1: 37, -11
FC/C=C/CCl.N=C=C(S)C=N → N=CC(S)(C=N)C(/C=C/F)CCl: 42, -23
Cc1csc(=O)[nH]1.FC1=COC1 → CC1=NC(=O)SC1C1(F)COC1: 46, -29
CC(O)(F)P.CCC#CPS → CC/C(=C\PS)PC(C)(O)F: 46, -35
CC(CO)OCl.NSC1=NC1 → C[C@@H](CO[C@]1(SN)CN1)OCl: 49, -20
CC(O)(F)P.CCC#CPS → CC/C(=C\PS)OC(C)(F)P: 52, -24
CC(=S)/N=C/Cl.NNC1=NC1 → C/C(=N/CCl)SNNC1=NC1: 53, -6
F/C=C(/F)CCl.N=COCO → N=COCOC(F)(CF)CCl: 56, -23
C[SiH2]C(C)Cl.S=C1CCO1 → C[C@@H](Cl)[Si@@H](C)[C@@]1(S)CCO1: 58, -13
C1NCSNO1.CC1=C(C#N)N1 → C[C@@]1([C@H]2NCSNO2)NC1=C=N: 86, -26